Computed activation energies (electronic energies, gas phase; relative to separate molecules; closed-shell steps only)

CN[C@H](S)C1=[C:1](C(=O)F)[C@@H:2]1[OH:3]>>CNC(S)/C(=[CH:1]\C(=O)F)[CH:2]=[O:3]
broken C1–C2, O3–H4; formed C1–H4
Ea = 28 ± 1 kcal/mol

O=[CH:1][C:2]12CSC1=CC=[CH:3]2>>O=[CH:1][CH:3]1C=CC2=[C:2]1CS2
broken C1–C2; formed C1–C3
Ea = 20 ± 1 kcal/mol

O=C[C:1]12C=CC=[C:2]1S[CH2:3]2>>O=C[C:1]1=CC=C[C:2]12S[CH2:3]2
broken C1–C3; formed C2–C3
Ea = 24 ± 1 kcal/mol

O=[CH:1][C:2]12C=CC=[C:3]1SC2>>O=[CH:1][C:3]12C=CC=[C:2]1CS2
broken C1–C2; formed C1–C3
Ea = 30 ± 1 kcal/mol

O=CC12C(=CC=[CH:1]1)[S:2][CH2:3]2>>O=C[C@]12C(=[S:2])C=C[C@H:1]1[CH2:3]2
broken S2–C3; formed C1–C3
Ea = 40 ± 2 kcal/mol

C1=[CH:3]C2([CH:2]=[O:1])CS[C:4]2=C1>>C1=C[C@:4]23SC[C@@]24[C@@H:2]3[O:1][C@@H:3]14
formed O1–C3, C2–C4
Ea = 55 ± 1 kcal/mol

O=C[C:1]12C(=CC=[CH:2]1)[S:3][CH2:4]2>>O=C[C:1]12[C-]3C=C[CH:2]1[CH2:4][S+:3]32
broken C1–C4; formed C1–S3, C2–C4
Ea = 67 ± 1 kcal/mol

C[SiH2]C(C)=[NH:4].N=C1S[O:1][CH:2]1[OH:3]>>C[SiH2]C(C)=[NH:4].N=C(S[OH:1])[CH:2]=[O:3]
broken O1–C2, O3–H5, N4–H6; formed O1–H6, H5–N4
Ea = 4 ± 1 kcal/mol

C[SiH2]C(C)=[NH:3].N=[C:1]1C(O)O[S:2]1>>C[SiH2]/C(C)=[N:3]/[C:1](=N)C(O)O[SH:2]
broken C1–S2, N3–H4; formed C1–N3, S2–H4
Ea = 26 ± 1 kcal/mol

CC(=N)[SiH2:5]C.OC1[C:2](=[NH:1])[S:3][O:4]1>>CC(=N)[Si@H:5](C)[S:3][C@@:2]1([NH2:1])[C@H](O)[O:4]1
broken S3–O4, Si5–H6; formed N1–H6, C2–O4, S3–Si5
Ea = 31 ± 1 kcal/mol

CC(=N)[SiH2:3]C.N=C1C(O)[O:2][S:1]1>>CC(=N)[Si@@H:3](C)[O:2][C@@H](O)C(=N)[SH:1]
broken S1–O2, Si3–H4; formed S1–H4, O2–Si3
Ea = 31 ± 1 kcal/mol

CC1=[CH:1]C(C)(C)[S:2][S:3]1>>CC([CH:1]1C(C)(C)[S:2]1)=[S:3]
broken S2–S3; formed C1–S2
Ea = 55 ± 2 kcal/mol

CC1=[CH:1][C:2](C)([CH3:3])[S:4][S:5]1>>CC([CH:1]([C:2](C)=[S:4])[CH3:3])=[S:5]
broken C2–C3, S4–S5; formed C1–C3
Ea = 78 ± 2 kcal/mol

CC(O)C1=C[NH:1][O:2]1>>CC(O)C(C=[NH:1])=[O:2]
broken N1–O2
Ea = 18 ± 1 kcal/mol

C1=C([CH:2]([CH3:1])[OH:3])ON1>>C1=C([CH:2]=[CH2:1])ON1.[OH2:3]
broken C1–H4, C2–O3; formed O3–H4
Ea = 69 ± 1 kcal/mol

O=N[C@@:1]1([OH:2])[C@@H](Cl)O[CH2:3]1>>O=N[C:1](C(Cl)O[CH3:3])=[O:2]
broken C1–C3, O2–H4; formed C3–H4
Ea = 86 ± 1 kcal/mol